Easiest reactions found, calculated (gas phase, no zero-point energy; reactants and products apart; closed-shell steps only; machine-learned potential)

product, barrier, reaction energy (kJ/mol)

Reactions of C=[O+][O-].[SiH3]Cl
COO[SiH2]Cl	-17 ± 2	-345 ± 2  (addition)
[SiH3]OOCCl	-6 ± 2	-184 ± 2
Reactions of Cl.OC[SiH2]Cl
OC[SiH](Cl)Cl.[H][H]	144 ± 1	-87 ± 2
Reactions of C=C(C)C(N)(F)OC
C=C(C)C(=N)OC.F	144 ± 2	36 ± 2  (loss of hydrogen fluoride)
C=O.CC(C)=C(N)F	234 ± 2	87 ± 2  (loss of formaldehyde)
C=C(C)C(=N)F.CO	246 ± 2	64 ± 2  (loss of methanol)
CO[C@@]1(C)C[C@@]1(N)F	308 ± 2	83 ± 2
COC1(F)NC1(C)C	312 ± 2	64 ± 2
CC[C@@]1(C)O[C@@]1(N)F	367 ± 2	5 ± 2
Reactions of BC.Cl[SiH2]C1CC1
CBC(CC)[SiH2]Cl	130 ± 2	-179 ± 2
CB1CCC1[SiH2]Cl.[H][H]	143 ± 2	-49 ± 2
CBCC(C)[SiH2]Cl	152 ± 2	-162 ± 2
Reactions of C=CC(C(N)=S)C(C)(C)C
C=CC(C(=N)S)C(C)(C)C	158 ± 3	48 ± 3  ([1,3] hydrogen shift)
C=C(C)C.C=C/C=C(/N)S	220 ± 3	139 ± 3
C/C=C/C(C)(C)C.N=C=S	243 ± 3	56 ± 3
C=CCC(C)(C)C.N=C=S	392 ± 3	64 ± 3
Reactions of N#C[SiH2]Cl.c1ccoc1
N#C[Si@@H](Cl)[C@@H]1C=CCO1	129 ± 3	-38 ± 3  (addition)
Cl[SiH2]C1=N[C@@H]2C=C[C@H]1O2	140 ± 3	86 ± 3  ([4+2] cycloaddition)
N#C[Si@@H](Cl)[C@H]1C=COC1	224 ± 3	-60 ± 3  (addition)
Cl[SiH]=C=NC1CC=CO1	230 ± 3	164 ± 3  (addition)
N#C[Si@@H](Cl)[C@@H]1CC=CO1	237 ± 3	-48 ± 3  (addition)
Reactions of C=C1C(=O)N=CC1=S
C=C1S/C1=C/N=C=O	254 ± 9	97 ± 2  ([1,5] shift of a group)
C=C1C(=O)N=C=C1S	317 ± 9	255 ± 9  ([1,3] hydrogen shift)
C=C1C(=O)[NH+]=C=C1[S-]	353 ± 2	140 ± 2  ([1,2] hydrogen shift)
[C-]#[N+]C(=O)C(=C)C=S	436 ± 9	115 ± 2
[C-]#[N+]C(=O)C(C)=C=S	496 ± 3	96 ± 2
Reactions of NN1[SiH2]C1S
N[N-][SiH2]C=[SH+]	70 ± 2	41 ± 9  (ring opening)
N[NH+]1[SiH2]C1[S-]	124 ± 1	61 ± 1  ([1,3] hydrogen shift)
N=NC([SiH3])S	158 ± 2	-30 ± 1
N.SC1=N[SiH2]1	239 ± 2	-69 ± 1  (loss of ammonia)
Reactions of C=C(CC)C1=CC1C
C=CC=C=C(C)CC	168 ± 2	-79 ± 1
CC/C(C)=C1C=C\1C	275 ± 1	20 ± 1  ([1,5] hydrogen shift)
CCC(CC)=C1C=C1	375 ± 2	48 ± 1  ([1,5] shift of a group)
Reactions of C=CC(=C)C.[SiH3]Cl
C/C=C(/C)C[SiH2]Cl	125 ± 2	-133 ± 2  (addition)
CC(C)=CC[SiH2]Cl	125 ± 2	-135 ± 2  (addition)
C=CC(C)C[SiH2]Cl	186 ± 2	-116 ± 2  (addition)
C=C(C)C(Cl)C[SiH3]	192 ± 2	34 ± 2
C=CC(C)([SiH3])CCl	239 ± 2	51 ± 2
Reactions of C#C[SiH2]Cl.C=[N+](C)[O-]
CN1CC=C([SiH2]Cl)O1	28 ± 2	-168 ± 2  ([3+2] cycloaddition)
CN1CC([SiH2]Cl)=CO1	43 ± 2	-185 ± 2  ([3+2] cycloaddition)
C#CCN(C)O[SiH2]Cl	82 ± 3	-161 ± 2
Reactions of CC(=O)O[SiH2]Cl.c1c[nH]cn1
CC(=O)O[Si@@H](Cl)[C@@H]1N=CCN1	150 ± 3	-7 ± 3  (addition)
CC(=O)O[Si@@H](Cl)[C@@H]1C=NCN1	156 ± 3	-8 ± 3  (addition)
C[C@@](O)(O[SiH2]Cl)[C@@H]1C=NC=N1	198 ± 3	55 ± 3  (addition)